[R]c1ccc[nH]1 with vinyl alcohol (addition): computed barriers against R (gas phase, no zero-point energy; relative to separate molecules; lowest routes found; ±0.8 kcal/mol)

R = cyclopropyl: C=CO.c1c[nH]c(C2CC2)c1 → O=CCC1(C2CC2)CC=CN1

R,barrier relative to R = H / kcal/mol,reaction energy / kcal/mol
cyclopropyl,-0.1,-7.2
silyl,-0.6,-1.6
oxiranyl,-1.8,-8.4
ethyl,-0.5,-7.8
bromo,0.6,-16.9
trifluoromethyl,0.8,-8.7
tert-butyl,1.1,-5.9
2-oxopropyl,-1.6,-8.2
fluoro,-2.0,-20.3
H,0.0,-7.4
(R = H: 36.5 kcal/mol)